Computed reactant, transition state and product (gas phase, no zero-point energy; ±0.7 kcal/mol)

CSB(S)O/C(C)=C(/C)Cl → CSB(S)C(C)(Cl)C(C)=O ([1,3] shift of a group)

Start (Å)
C -1.6 -2.8 -1.4
S -0.8 -1.8 -2.6
B -0.0 -0.6 -1.6
S 1.0 0.8 -2.3
O -0.2 -0.6 -0.2
C 0.3 0.3 0.6
C 1.6 -0.0 1.2
C -0.4 1.5 0.8
C -0.0 2.6 1.7
Cl -1.9 1.7 0.1
H -2.2 -3.6 -1.9
H -2.3 -2.2 -0.8
H -0.9 -3.3 -0.7
H 0.9 0.3 -3.6
H 1.5 -1.0 1.8
H 2.0 0.7 1.9
H 2.4 -0.2 0.4
H 0.1 3.5 1.1
H 1.0 2.4 2.2
H -0.8 2.7 2.5

Saddle point (Å), 44.2 kcal/mol above the start
C -2.3 -1.9 -1.4
S -1.2 -0.7 -2.3
B 0.1 -0.3 -1.0
S 1.6 0.5 -1.8
O 0.3 -1.2 0.1
C 0.5 -0.2 0.9
C 1.7 -0.2 1.8
C -0.3 0.9 0.4
C 0.2 2.3 0.7
Cl -2.0 0.7 0.6
H -2.6 -2.6 -2.2
H -3.1 -1.4 -1.0
H -1.7 -2.4 -0.7
H 1.8 -0.5 -2.8
H 1.8 -1.2 2.2
H 1.6 0.6 2.6
H 2.5 0.0 1.2
H -0.3 3.0 -0.1
H 1.3 2.4 0.6
H -0.1 2.7 1.7

Product (Å), 15.9 kcal/mol from the start
C -1.4 -2.0 -0.9
S -0.8 -1.0 -2.3
B 0.1 0.4 -1.6
S 0.9 1.5 -2.7
O 1.4 -1.1 0.4
C 0.6 -0.4 0.8
C 0.0 -0.5 2.2
C 0.1 0.8 -0.0
C 1.0 2.0 0.3
Cl -1.6 1.3 0.4
H -2.2 -2.6 -1.4
H -1.9 -1.3 -0.2
H -0.6 -2.5 -0.5
H 0.7 0.8 -3.9
H -0.9 -1.1 2.2
H -0.3 0.4 2.6
H 0.8 -1.0 2.8
H 0.7 2.8 -0.3
H 2.1 1.7 0.0
H 1.0 2.2 1.4

Bond lengths, start to saddle to product (Å; atoms in order): B3–O5 1.36, 1.52, 2.83; B3–C8 3.17, 1.92, 1.60